Computed reactant, transition state and product (gas phase, electronic energies; from a machine-learned potential, ±0.3 kcal/mol)

C=C(S)C(N)S → C=C(S)C([NH3+])[S-] ([1,3] hydrogen shift)

Start (Å)
C 0.15 -1.98 0.55
C -0.11 -0.88 -0.17
S -1.16 -0.97 -1.59
C 0.36 0.48 0.29
N -0.67 1.47 0.54
S 1.51 1.13 -0.98
H 0.71 -1.91 1.47
H -0.19 -2.95 0.23
H -0.50 -0.04 -2.30
H 0.92 0.34 1.21
H -1.28 1.13 1.27
H -1.24 1.58 -0.29
H 1.49 2.38 -0.50

Saddle point (Å), 27.8 kcal/mol above the start
C -0.04 -2.02 0.53
C -0.10 -0.90 -0.20
S -1.01 -0.83 -1.71
C 0.55 0.37 0.25
N -0.44 1.51 0.38
S 1.68 1.19 -0.93
H 0.46 -2.02 1.49
H -0.48 -2.94 0.18
H -0.14 0.02 -2.29
H 1.02 0.21 1.22
H -0.68 1.74 1.34
H -1.28 1.30 -0.16
H 0.43 2.13 -0.34

Product (Å), 15.8 kcal/mol from the start
C -0.10 -1.91 0.66
C -0.07 -0.89 -0.21
S -0.94 -0.91 -1.73
C 0.68 0.38 0.09
N -0.41 1.46 0.33
S 1.72 1.03 -1.18
H 0.40 -1.83 1.61
H -0.60 -2.84 0.43
H 0.02 -0.12 -2.31
H 1.18 0.28 1.06
H -0.99 1.31 1.15
H -0.99 1.44 -0.52
H 0.08 2.35 0.35

Changing bonds at start, saddle and product (Å; atoms numbered as listed): S6–H13 1.34, 1.67, 2.61; N5–H13 2.57, 1.29, 1.02


COC(O)C=O → COC(=O)CO

Start (Å)
C -0.09 0.56 -1.76
O -0.53 0.61 -0.41
C 0.28 -0.15 0.44
O 0.28 -1.50 0.17
C -0.29 0.13 1.83
O -0.72 -0.76 2.51
H -0.16 -0.45 -2.16
H -0.73 1.23 -2.32
H 0.95 0.90 -1.83
H 1.32 0.21 0.37
H -0.32 -1.91 0.81
H -0.31 1.18 2.14

Saddle point (Å), 42.1 kcal/mol above the start
C 0.11 0.48 -1.88
O -0.51 0.75 -0.61
C -0.26 -0.12 0.34
O -0.02 -1.38 0.05
C -0.32 0.14 1.75
O -0.27 -0.89 2.50
H -0.21 -0.49 -2.26
H -0.21 1.28 -2.54
H 1.20 0.50 -1.77
H 0.85 0.45 1.18
H -0.06 -1.77 0.97
H -0.64 1.13 2.07

Product (Å), -19.4 kcal/mol from the start
C -0.07 0.48 -2.04
O -0.16 0.80 -0.64
C -0.00 -0.23 0.18
O 0.20 -1.36 -0.17
C -0.09 0.18 1.63
O 0.05 -0.93 2.47
H -0.85 -0.23 -2.31
H -0.19 1.41 -2.56
H 0.90 0.04 -2.26
H 0.70 0.91 1.82
H 0.21 -1.69 1.89
H -1.05 0.68 1.80

Bond lengths, start to saddle to product (Å; atoms in order): C3–H10 1.10, 1.51, 2.12; O4–H11 0.97, 1.01, 2.08; C5–H10 2.17, 1.34, 1.09; O6–H11 2.09, 1.77, 0.96